Lowest calculated barriers found (gas phase, no zero-point energy; relative to separate molecules; closed-shell steps only; machine-learned potential)

Reactant: Cc1csc([SH+][B-]2(C)CPC2=O)c1
Product: Cc1csc(S[B-](C)(C#[O+])CP)c1
Barrier: 75 ± 4 kJ/mol
Reaction energy: -117 ± 4 kJ/mol

Reactant: O/C=C/CO.O=CO
Product: O=CC(CO)C(O)O
Barrier: 98 ± 1 kJ/mol
Reaction energy: -49 ± 1 kJ/mol

Reactant: O/C=C/CO.O=CO
Product: O=COC(O)CCO
Barrier: 120 ± 1 kJ/mol
Reaction energy: -94 ± 1 kJ/mol

Reactant: O/C=C/CO.O=CO
Product: OC/C=C/OC(O)O
Barrier: 168 ± 1 kJ/mol
Reaction energy: 3 ± 1 kJ/mol

Reactant: O/C=C/CO.O=CO
Product: O/C=C/C(O)C(O)O
Barrier: 188 ± 1 kJ/mol
Reaction energy: -15 ± 1 kJ/mol

Reactant: O/C=C/CO.O=CO
Product: O/C=C/C(O)OCO
Barrier: 209 ± 1 kJ/mol
Reaction energy: 11 ± 1 kJ/mol

Reactant: Cl.O/C=C/Cc1ccccc1
Product: OC(Cl)CCc1ccccc1
Barrier: 107 ± 3 kJ/mol
Reaction energy: -84 ± 3 kJ/mol

Reactant: Cl.O/C=C/Cc1ccccc1
Product: O/C=C/CC1=CC=CCC1Cl
Barrier: 200 ± 3 kJ/mol
Reaction energy: 59 ± 3 kJ/mol

Reactant: OCC/C=C/C(O)=C/CCP
Product: O=C1[C@H](CCCO)[C@@H]1CCP
Barrier: 242 ± 3 kJ/mol
Reaction energy: 77 ± 3 kJ/mol

Reactant: OCC/C=C/C(O)=C/CCP
Product: OCC/C=C/C1(O)CCCP1
Barrier: 328 ± 9 kJ/mol
Reaction energy: -47 ± 3 kJ/mol